Lowest calculated barriers found (electronic energies, gas phase; products apart; closed-shell steps only)

# C/C=C(/O)C(=N)N=C=S

| product | barrier (kcal/mol) | reaction energy (kcal/mol) | kind |
|---|---|---|---|
| CC1NC(N=C=S)=C1O | 56 ± 1 | +22 ± 1 | ring closure (ring of 4) |

# C=C1[C@H]2CC[C@@H]1C=NC2

| product | barrier (kcal/mol) | reaction energy (kcal/mol) | kind |
|---|---|---|---|
| C[C@@]12[C@H]3N=C[C@@H]1CC[C@H]32 | 67 ± 1 | +4 ± 1 |  |
| C=CC1C=NCC=C1C | 79 ± 2 | +10 ± 1 |  |
| C=C=CCC/C=C\N=C | 79 ± 1 | +45 ± 1 |  |
| C=C1C=C=NCC1CC | 118 ± 2 | +45 ± 1 |  |

# COC(S)(C(=S)Cl)C(C)(C)Cl

| product | barrier (kcal/mol) | reaction energy (kcal/mol) | kind |
|---|---|---|---|
| CO[C@]1(C(C)(C)Cl)S[C@]1(S)Cl | 37 ± 1 | +3 ± 1 |  |
| COC1(C(C)(C)Cl)SC1=S.Cl | 38 ± 1 | +6 ± 1 | loss of hydrogen chloride |
| CC(C)(Cl)C(=S)C(=S)Cl.CO | 40 ± 1 | +12 ± 1 | loss of methanol |
| C=O.CC(C)(Cl)/C(S)=C(\S)Cl | 50 ± 1 | +12 ± 1 | loss of formaldehyde |
| C=C(C)C(S)(OC)C(=S)Cl.Cl | 54 ± 1 | +18 ± 1 | loss of hydrogen chloride |
| COC(S)(Cl)C(C)(C)C(=S)Cl | 60 ± 1 | -2 ± 1 |  |
| CO[C@]1(C(C)(C)Cl)SS[C@H]1Cl | 60 ± 2 | -5 ± 1 |  |
| CC(C)Cl.COC(=S)C(=S)Cl | 74 ± 1 | +5 ± 1 |  |
| CO[C@](C)(C(=S)Cl)[C@@](C)(S)Cl | 96 ± 1 | +3 ± 1 |  |